Loss of methanethiol, calculated reaction energy and barrier (electronic energies, gas phase; products apart; closed-shell steps only)

reaction energy, barrier in kJ/mol
CC/C(O)=C(/C)C(C)(C)SC | C=C(C)/C(C)=C(/O)CC.CS | 75 ± 3 | 243 ± 9
CSC(C)(O)C(=O)NCO | CC(=O)C(=O)NCO.CS | 63 ± 3 | 201 ± 3
C#CC(CC)(NC)SC | C#C/C(CC)=N\C.CS | 51 ± 3 | 183 ± 9
CC/C(O)=C(/C)C(C)(C)SC | C/C=C(/O)C(C)=C(C)C.CS | 71 ± 3 | 247 ± 3